[4+2] cycloaddition, calculated (electronic energies, gas phase; relative to separate molecules; from a machine-learned potential, ±0.5 kcal/mol)

(reaction energy; kcal/mol)
- C=COC.COC(=O)/C=C\C=O → COC1=C[C@H](C=O)[C@@H](OC)CO1: -7.4
- C=CO.COC(=O)/C=C\C#N → COC(=O)[C@H]1C=C=N[C@H](O)C1: 14.3
- C=CC(=O)OC.C=CC=C → COC(=O)C1CC=CCC1: -43.4
- C=CC(=O)OC.C=COC → COC1=CCC(OC)CO1: -6.7